[1,2] shift of a group, calculated (gas phase, electronic energies; closed-shell steps only)

reaction energy in kJ/mol
BC1(CC)CCN1 | CCC1=[NH+]CC[BH2-]1 | -123 ± 2
COC1SSS1 | COC1SS1=S | 13 ± 2
C=C1CNOC(=O)O1 | C=C1C[NH+]([O-])C(=O)O1 | 103 ± 2
C=C(C(Br)PC)N(C)O | C=C(C=[PH](C)Br)N(C)O | 24 ± 3
C[C@H]1N[C@@H](Cl)C1=S | C[C@H]1N[C@@H](Cl)[C]S1 | 96 ± 2
S=C1C=N1 | [C]1C=NS1 | 227 ± 1